[3+2] cycloaddition, calculated (gas phase, no zero-point energy; relative to separate molecules; machine-learned potential)

(barrier, reaction energy; kJ/mol)
- C#[N+][O-].N=CC(F)F → FC(F)C1NC=NO1: 47 ± 2, -179 ± 2
- CC(C)(C)C=N.O=[O+][O-] → CC(C)(C)C1NOOO1: 37 ± 3, -115 ± 3
- CC(=O)C=N.CN=[N+]=[N-] → CC(=O)C1N=NN(C)N1: 94 ± 3, -29 ± 3
- C=[O+][O-].N=Cc1ccc(F)cc1 → N=CC1=CC=C(F)[C@@H]2OOC[C@H]12: 18 ± 4, -147 ± 4
- CN=[N+]=[N-].N=Cc1ccc(Cl)cc1 → CN1N=N[C@@H]2C(Cl)=CC=C(C=N)[C@@H]21: 141 ± 4, +11 ± 4
- C#[N+][O-].N=Cc1ccccc1 → C1=NOC(c2ccccc2)N1: 53 ± 3, -161 ± 3
- CN=[N+]=[N-].N=Cc1ccc(N)cc1 → CN1N=N[C@@H]2C=C(N)C=C[C@@]21C=N: 146 ± 4, +37 ± 4
- CN=[N+]=[N-].N=Cc1ccc(Cl)cc1 → CN1N=N[C@@]2(C=N)C=CC(Cl)=C[C@@H]12: 140 ± 4, +32 ± 4
- C#[N+][O-].N=Cc1ccncc1 → N=CC1=CC=N[C@@H]2ON=C[C@H]12: 94 ± 3, -75 ± 3
- C#[N+][O-].CC(=O)NC=N → CC(=O)NC1NC=NO1: 62 ± 3, -153 ± 3
- CN=[N+]=[N-].N=CC(=O)O → CN1N=NC(C(=O)O)N1: 95 ± 3, -20 ± 3
- C=[N+](C)[O-].CC(C)C=N → CC(C)C1NCN(C)O1: 50 ± 3, -105 ± 3
- C=N.[N-]=[N+]=N → C1NN=NN1: 93 ± 2, -46 ± 2
- C#[N+][O-].CP(C)C=N → CP(C)C1C=NON1: 105 ± 2, -51 ± 2
- N#CC=N.O=[O+][O-] → N=CC1=NOOO1: 78 ± 2, -87 ± 2